Calculated reactions, lowest barriers found (gas phase, electronic energies; reactants and products apart; ±0.03 eV)

reactant: CC(C)(C)C=C=O.Cl
product: CC(C)(C)CC(=O)Cl
reaction energy: -1.24 eV
barrier: 0.61 eV

reactant: CC(C)(C)C=C=O.Cl
product: CC(C)(C)/C=C(/O)Cl
reaction energy: -0.28 eV
barrier: 1.60 eV

reactant: CC(C)(C)C=C=O.Cl
product: CC(C)(C)CCl.[C-]#[O+]
reaction energy: -0.78 eV
barrier: 1.69 eV

---

reactant: Cl.O=C=COC(F)(F)F
product: O=C(Cl)COC(F)(F)F
reaction energy: -1.69 eV
barrier: 0.72 eV

reactant: Cl.O=C=COC(F)(F)F
product: O/C(Cl)=C\OC(F)(F)F
reaction energy: -0.85 eV
barrier: 1.52 eV